Easiest reactions found, calculated (gas phase, electronic energies; products apart; closed-shell steps only; from a machine-learned potential, ±0.7 kcal/mol)

# C=C(C#CC(F)ON)CC
1. C=C(C=C=CF)CC.N=O; ΔE = 32.5 kcal/mol, barrier 56.2 kcal/mol
2. C=C.C=C=C=CC(F)ON; ΔE = 35.5 kcal/mol, barrier 64.0 kcal/mol